Computed activation energies (electronic energies, gas phase; ±0.6 kcal/mol)

Start: C[C@H](CCO)[C@](N)(O)C#N
* CC(CCO)C(=O)C#N.N, barrier 42.5 kcal/mol
* CC(CCO)C(=N)C#N.O, barrier 57.8 kcal/mol

* * *

Start: C/C=C/C(Cl)N(C)NC
* CC=C=CN(C)NC.Cl, barrier 35.3 kcal/mol
* C/N=N\C.CC/C=C\Cl, barrier 58.5 kcal/mol
* C=NNC.CC/C=C/Cl, barrier 60.5 kcal/mol
* C=NC(Cl)/C=C/C.CN, barrier 71.9 kcal/mol
* C[C@H]1C[C@H](Cl)N(C)N1C, barrier 103.0 kcal/mol

* * *

Start: NN1C[C@H]2CCC(=S)[C@H]21
* N=NCC1C=C(S)CC1, barrier 26.1 kcal/mol
* N.S=C1CCC2CN=C12, barrier 63.7 kcal/mol
* NN1CC2CCC(S)=C21, barrier 68.5 kcal/mol
* N.S=C1CC[C@@H]2C=N[C@H]12, barrier 69.8 kcal/mol

* * *

Start: CCN(OC)C(C)(O)Cl
* CCN(OC)C(C)=O.Cl, barrier 11.8 kcal/mol
* C=C(O)N(CC)OC.Cl, barrier 25.5 kcal/mol
* CC(=O)Cl.CCNOC, barrier 68.0 kcal/mol
* C=C(Cl)N(CC)OC.O, barrier 71.2 kcal/mol

* * *

Start: C=CC[C@H]1CN[C@]1(C)N
* C=CCC(CN)C(C)=N, barrier 52.0 kcal/mol
* C=CC/C=C(\C)N.C=N, barrier 55.3 kcal/mol
* C=CCC1CN=C1C.N, barrier 63.6 kcal/mol
* C[C@H]1C[C@H]2CN1[C@]2(C)N, barrier 76.0 kcal/mol
* C=CCC1=C(C)NC1.N, barrier 77.1 kcal/mol

* * *

Start: C[C@]1(N)CC2=C[C@H]2CO1
* C=C1CC1COC(C)=N, barrier 47.6 kcal/mol
* CC(=N)CC1=CC1CO, barrier 50.8 kcal/mol
* C=C1C=COC(C)(N)C1, barrier 59.7 kcal/mol
* CC(=N)OCC1C=C1C, barrier 62.9 kcal/mol
* C=C1CC2=CC2CO1.N, barrier 76.1 kcal/mol
* C.N=C1CC2=CC2CO1, barrier 99.1 kcal/mol

* * *

Start: CSN1CCN=NC1(C)Cl
* CSN1CC=NN=C1C.Cl, barrier 29.1 kcal/mol
* C=C(Cl)N(CCN=N)SC, barrier 60.8 kcal/mol

* * *

Start: CC1C=C(O)C=C1Cl
* CC1=C(Cl)C=C(O)C1, barrier 33.5 kcal/mol
* CC1=CC(O)=CC1Cl, barrier 33.6 kcal/mol
* CC1(Cl)C=CC(O)=C1, barrier 47.4 kcal/mol
* CC1C=C(Cl)C=C1O, barrier 53.0 kcal/mol
* CC1CC(=O)C=C1Cl, barrier 61.0 kcal/mol
* C=C(Cl)C(C)C=C=O, barrier 90.0 kcal/mol